Calculated reactions, lowest barriers found (electronic energies, gas phase; products apart; closed-shell steps only; machine-learned potential, ±0.7 kcal/mol)

{"reactant": "NCC(=O)NCc1ccccc1", "reactions_kcal_mol": [{"product": "NCC1=NCC2(C=CC=CC2)O1", "barrier": 82.5, "reaction_energy": 35.6}, {"product": "CN.O=C=NCc1ccccc1", "barrier": 90.2, "reaction_energy": 22.6, "type": "loss of methylamine"}]}

* * *

{"reactant": "CC(/C=C\\O)CP(C)Cl", "reactions_kcal_mol": [{"product": "C/C=C/C=O.CP(C)Cl", "barrier": 61.0, "reaction_energy": 10.0}, {"product": "C.CP(Cl)C/C=C/C=O", "barrier": 64.2, "reaction_energy": 8.5, "type": "loss of methane"}, {"product": "CC(CC=O)CP(C)Cl", "barrier": 65.4, "reaction_energy": -7.8, "type": "[1,3] hydrogen shift"}, {"product": "C/C=C\\C=O.CP(C)Cl", "barrier": 67.7, "reaction_energy": 12.6}]}

* * *

{"reactant": "NC(N)C(=O)NCc1ccccc1", "reactions_kcal_mol": [{"product": "NC(N)C1=NC[C@H]2C=CC=C[C@@H]2O1", "barrier": 92.5, "reaction_energy": 40.9}, {"product": "C=NC(=O)C(N)N.c1ccccc1", "barrier": 94.2, "reaction_energy": 37.6}]}

* * *

{"reactant": "C=C=C=C(C)C(F)CN", "reactions_kcal_mol": [{"product": "CC#C/C(C)=C(/F)CN", "barrier": 60.9, "reaction_energy": -13.5, "type": "[1,5] hydrogen shift"}]}

* * *

{"reactant": "CP(C)CNC(=O)C(N)O", "reactions_kcal_mol": [{"product": "CP(C)CNC(=O)C=O.N", "barrier": 40.0, "reaction_energy": 15.7, "type": "loss of ammonia"}, {"product": "CP(C)C/N=C(/O)C(N)O", "barrier": 52.4, "reaction_energy": 20.1, "type": "[1,3] hydrogen shift"}, {"product": "CP(C)CN[C@]1(O)N[C@@H]1O", "barrier": 58.0, "reaction_energy": 42.4}, {"product": "CP(C)CNC(=O)C=N.O", "barrier": 59.8, "reaction_energy": 15.5, "type": "loss of water"}, {"product": "CP(C)C[NH2+][C@]1([O-])N[C@@H]1O", "barrier": 68.5, "reaction_energy": 64.0}, {"product": "CCP(C)NC(=O)C(N)O", "barrier": 96.5, "reaction_energy": -10.4}]}

* * *

{"reactant": "CB(N)[C@]1(O)N/C1=C\\[C@@H](C)F", "reactions_kcal_mol": [{"product": "CB(N)C(=O)/C(N)=C/C(C)F", "barrier": 24.3, "reaction_energy": -32.5}, {"product": "CC(F)/C=C1\\N[B-](C)(N)C1=[OH+]", "barrier": 27.7, "reaction_energy": 16.2, "type": "[1,2] shift of a group"}, {"product": "CB(N)/C(O)=N\\C=C/C(C)F", "barrier": 73.4, "reaction_energy": -28.6}]}